Isomers, calculated energies in kcal/mol (electronic energies, gas phase; best shapes found; machine-learned potential, ±0.5 kcal/mol)

CCC(C)(CO)OC(C)=O < CC[C@@]1(C)CO[C@](C)(O)O1 < C=C(O)OC(C)(CC)CO
0, 4, 27